Isomers by computed energy, kJ/mol (gas phase, electronic energies; best shapes found)

C=C[C@]1(C)C=N[C@H](CC)C1 < CC/C=C/C1(C)C=NCC1 < C=CC(C)(C=N)/C=C/CC
0, 4 ± 3, 75 ± 3

C=C1CN[C@H](O)[C@H]1C < CC1COC/C1=C/N < C=C(CN)C(C)C=O < CC1=C(CN)COC1 < C=C(CN)/C(C)=C/O < C=C(CN)/C(C)=C\O
0, 22 ± 2, 26 ± 2, 28 ± 2, 45 ± 2, 48 ± 2

CC(C)(F)c1csoc1=N < C[C@]1(F)C[C@@]12CSOC2=N < CC(C)(F)C1(C=S)NC1=O < CC(C)(F)C1[C]SOC1=N
0, 79 ± 3, 96 ± 3, 165 ± 3

OCCC1COCN1 < C=NC(CO)CCO < OCCC1[CH-]OC[NH2+]1
0, 27 ± 2, 293 ± 2

C/C=C(/S)C=O < C1C[C@H]2S[C@H]2O1 < S=C1CCOC1 < SC1=COCC1 < SC1=C[OH+]C[CH-]1
0, 4 ± 2, 13 ± 2, 15 ± 2, 326 ± 2

S=c1nccns1 < S=C=NC1C=NS1 < S=C=N/C=C/N=S < S=C1N=C/C1=N/S < S=NC1C=NC1=S
0, 63 ± 9, 85 ± 9, 142 ± 9, 223 ± 9

C=C/C(S)=N\C=O < C=C/N=C(/S)C=O < S[C@@]12N=CC[C@@H]1O2 < S=C1N[C@H]2C[C@@H]1O2 < SC1=N[C@H]2C[C@@H]1O2
0, 43 ± 2, 54 ± 2, 64 ± 2, 113 ± 2

C=C1CC(C)(F)CC1=O < C=C1CC(C)(F)C=C1O < C[C@@]12C[C@@](F)(CC1=O)C2 < C=C(C)C(=O)/C=C(/C)F < C=C(F)CC(=C)C(=C)O
0, 33 ± 3, 45 ± 3, 79 ± 3, 131 ± 3

CN[C@@H]1N[C@@H]2CC[C@H]1[C@H]2C < C/N=C/[C@H]1CC[C@@H](N)[C@@H]1C < CN/C=C1/CC[C@@H](N)[C@@H]1C < CCC(/C=N/C)CCC=N < CC[C@H](/C=N/C)[C@@H](C)C=N
0, 2 ± 3, 22 ± 3, 56 ± 3, 59 ± 3

C=C1CCCCC1=O < C=C1CCC(C)C1=O < CC1=C(O)CC=CC1 < C=C1CC[C@H]2C[C@@]12O < C=CCCC1CC1=O < OC1=C2CCC(C1)C2
0, 1 ± 1, 26 ± 1, 94 ± 1, 192 ± 1, 325 ± 9